Calculated relative energies of isomers, kcal/mol (electronic energies, gas phase; best shapes found; from a machine-learned potential, ±0.6 kcal/mol)

N=C1OCC(P)P1N < N=CP(N)C(P)C=O < NP1CN2OCC1P2 < NP1C=NOCC1P < C=C(P)P(N)CN=O < P[C@H]1CON[C@H]2NP21
0.0, 9.6, 29.8, 38.7, 56.8, 59.5

COC1=CC(C(C)(C)O)=PC1 < COc1c[pH]c(C(C)(C)O)c1 < COC1=C[C@]2(C[C@]2(C)O)PC1
0.0, 2.9, 18.4

CSSCc1ccc(C#N)cc1 < N#CC1=C[C@H]2CSSC[C@@H]2C=C1 < N#CC1=CCC2=CC1CSSC2
0.0, 21.2, 34.5

N#CCSSCC=O < N#CCSS/C=C/O < N=C1CSSC=CO1 < OC1CSSC=C=N1
0.0, 6.0, 8.8, 22.6

CC1CCSSC1 < CC1(C)CSSC1 < C=C(C)CSSC
0.0, 3.1, 18.4

C=C1OCN=C1N < N#CN1CCOC1 < C=NC(=N)CC=O < C=COCN=C=N < C1N=C2NCC2O1
0.0, 15.3, 17.1, 27.5, 38.6